Calculated reactions, lowest barriers found (gas phase, no zero-point energy; reactants and products apart)

COC#CNO
1. COC=C=[NH+][O-]; activation energy 39.8 ± 0.4 kcal/mol   ΔE -5.8 ± 0.4 kcal/mol
2. COC(O)=C=N; activation energy 42.8 ± 2.0 kcal/mol   ΔE -51.9 ± 0.4 kcal/mol
3. C=[O+]/[C-]=C/NO; activation energy 54.8 ± 0.4 kcal/mol   ΔE 35.9 ± 0.4 kcal/mol
4. CO[C]/C=N\O; activation energy 61.0 ± 0.6 kcal/mol   ΔE 3.8 ± 0.4 kcal/mol

---

C[N+]1(C(=C=O)PO)[BH2-]C1
1. C[N+]1(/C(C=O)=P\O)[BH2-]C1; activation energy 27.7 ± 0.6 kcal/mol   ΔE -10.2 ± 0.6 kcal/mol
2. CBN(C)C(=C=O)PO; activation energy 47.8 ± 2.1 kcal/mol   ΔE -38.6 ± 0.7 kcal/mol
3. C[N+]1(C=C=O)[BH2-]C1.O=P; activation energy 51.6 ± 0.7 kcal/mol   ΔE 33.2 ± 0.6 kcal/mol
4. C[N+]1(C2=C(O)P2O)[BH2-]C1; activation energy 69.2 ± 0.7 kcal/mol   ΔE 9.9 ± 0.7 kcal/mol

---

CCC(S)/N=C(\N)C1=NCC1
1. CCC([S-])NC(=[NH2+])C1=NCC1; activation energy 31.9 ± 0.8 kcal/mol   ΔE 14.0 ± 0.8 kcal/mol
2. C=C.CCC(S)/N=C(\N)C#N; activation energy 58.1 ± 2.1 kcal/mol   ΔE 9.7 ± 0.8 kcal/mol
3. CC/C=N/C(=N)C1=NCC1.S; activation energy 58.1 ± 0.8 kcal/mol   ΔE 25.6 ± 0.8 kcal/mol
4. CC.N=C(/N=C/S)C1=NCC1; activation energy 66.9 ± 0.8 kcal/mol   ΔE 26.6 ± 0.8 kcal/mol
5. C=C.NC(/N=C/S)C1=NCC1; activation energy 70.3 ± 0.8 kcal/mol   ΔE 40.2 ± 0.8 kcal/mol
6. CC.N/C(=N\C=S)C1=NCC1; activation energy 75.8 ± 0.8 kcal/mol   ΔE 13.2 ± 0.8 kcal/mol
7. CCC(S)N/C(N)=C1\CC=N1; activation energy 80.4 ± 0.8 kcal/mol   ΔE 14.8 ± 0.8 kcal/mol

---

C1N=NCS1.NN=C1CNC1
1. NNC1(N2CSC=N2)CNC1; activation energy 30.1 ± 0.8 kcal/mol   ΔE -18.8 ± 0.8 kcal/mol
2. N=NC1(N2CSCN2)CNC1; activation energy 37.2 ± 0.8 kcal/mol   ΔE -5.4 ± 0.8 kcal/mol

---

C=CO/C=C(\N)C(C)=N
1. CC(=N)C(=N)[C@@H]1O[C@@H]1C; activation energy 49.5 ± 0.6 kcal/mol   ΔE 0.8 ± 0.6 kcal/mol
2. C#C.CC(=N)C(N)C=O; activation energy 67.9 ± 0.6 kcal/mol   ΔE 32.7 ± 0.6 kcal/mol
3. CC1=C(N)[C@@H]2O[C@H]2CN1; activation energy 71.3 ± 0.6 kcal/mol   ΔE 47.9 ± 0.6 kcal/mol

---

CC(C=O)N(C)N
1. C/C(=C/O)N(C)N; activation energy 49.6 ± 0.5 kcal/mol   ΔE 4.3 ± 0.5 kcal/mol
2. C/C=C\O.C=NN; activation energy 52.8 ± 0.6 kcal/mol   ΔE 18.5 ± 0.5 kcal/mol
3. C/C=N/C.NC=O; activation energy 57.0 ± 0.5 kcal/mol   ΔE -22.4 ± 0.5 kcal/mol
4. C/N=C(\C)C=O.N; activation energy 58.3 ± 0.5 kcal/mol   ΔE -14.2 ± 0.5 kcal/mol
5. C/N=C(/C)C=O.N; activation energy 59.9 ± 0.5 kcal/mol   ΔE -9.2 ± 0.5 kcal/mol
6. C/C(=C\O)N(C)N; activation energy 75.5 ± 0.5 kcal/mol   ΔE 8.1 ± 0.5 kcal/mol